Calculated reaction energies (electronic energies, gas phase; products apart; ±3 kJ/mol)

{"reactant": "C=C(COC)N=C=CC", "reactions_kj_mol": [{"product": "C/C=C1/CC(COC)=N1", "reaction_energy": -19, "type": "ring closure (ring of 4)"}, {"product": "C=C(C)N=C=CC.C=O", "reaction_energy": 28, "type": "loss of formaldehyde"}, {"product": "C=C[C]/N=C(\\C)COC", "reaction_energy": 87, "type": "[1,6] hydrogen shift"}]}

---

{"reactant": "C#CON(C)C(=S)OC", "reactions_kj_mol": [{"product": "C/N=C(/OC)SC=C=O", "reaction_energy": -282, "type": "[3,3] sigmatropic shift"}, {"product": "C=C=O.C=NC(=S)OC", "reaction_energy": -218, "type": "loss of ketene"}, {"product": "COC(=S)N(C)C=C=O", "reaction_energy": -295, "type": "[1,3] shift of a group"}]}

---

{"reactant": "CC#CC(=S)SSC", "reactions_kj_mol": [{"product": "CC(=C=C=S)S(C)=S", "reaction_energy": 82, "type": "[2,3] sigmatropic shift"}, {"product": "C=S.CC#CC(=S)S", "reaction_energy": 137}, {"product": "CSC1=C(C)SC1=S", "reaction_energy": -43}, {"product": "C=C=C=C(S)SSC", "reaction_energy": 72, "type": "[1,5] hydrogen shift"}]}